Loss of ketene: 6 computed examples (gas phase, electronic energies; closed-shell steps only; ±0.5 kcal/mol)

(barrier; kcal/mol)
C#COC(O)C(=C)C(=C)C>>C=C(C)C(=C)C=O.C=C=O  17.6
CC(=O)N1SC1=N>>C=C=O.NC1=NS1  46.6
CC(=O)C(C)CCN>>C=C=O.CCCCN  92.4
C=C(O)C(C)(C)CC(C)=O>>C=C=O.CC(=O)CC(C)C  92.5
C=C(O)C1CNPNS1>>C1CSNPN1.C=C=O  93.3
C=C(O)[C@@H](C)[C@@H](N)CC>>C=C=O.CCC(N)CC  95.2